Ring closure (ring of 5), calculated barrier and reaction energy (gas phase, no zero-point energy; closed-shell steps only)

barrier, reaction energy in eV
[N-]=[N+]=Cc1ccco1>>C1=CC2N=NC=C2O1  1.51 ± 0.02  0.90 ± 0.02
CC#CC=[N+]=[N-]>>CC1=C=CN=N1  2.57 ± 0.09  1.83 ± 0.09
[N-]=[N+]=Cc1ccc(F)cc1>>FC1=CC2N=NC=C2C=C1  1.60 ± 0.03  0.89 ± 0.03
[N-]=[N+]=Cc1ccccc1>>C1=CC2=CN=NC2C=C1  1.59 ± 0.03  0.89 ± 0.03
Cc1ccc(C=[N+]=[N-])cc1>>CC1=CC2N=NC=C2C=C1  1.57 ± 0.03  0.84 ± 0.03
C#CC(=C)C(=O)ON>>C#CC1=C([O-])O[NH2+]C1  1.78 ± 0.03  1.25 ± 0.03
C=C(C)C=[N+]=[N-]>>CC1=CN=NC1  1.05 ± 0.02  -0.52 ± 0.02
[N-]=[N+]=Cc1ccc(C(F)(F)F)cc1>>FC(F)(F)C1=CC2N=NC=C2C=C1  1.60 ± 0.04  0.91 ± 0.04
C=C/C(=N\NC)OCCC>>CCCOC1=CC[NH+](C)[N-]1  1.57 ± 0.03  0.96 ± 0.03
[N-]=[N+]=CC(N)=O>>Nc1cnno1  0.75 ± 0.02  0.71 ± 0.02
[N-]=[N+]=Cc1ccc(Cl)cc1>>ClC1=CC2N=NC=C2C=C1  1.60 ± 0.03  0.91 ± 0.03
N#CCC=[N+]=[N-]>>[N-]=C1CC=[N+]=N1  2.33 ± 0.09  2.28 ± 0.09